Calculated reactions (electronic energies, gas phase; relative to separate molecules; from a machine-learned potential, ±0.6 kcal/mol)

{"reactant": "CCC1=C(CF)CS1", "reactions_kcal_mol": [{"product": "C=C(CF)C(=S)CC", "barrier": 29, "type": "ring opening"}, {"product": "C=C1CS/C1=C\\C.F", "barrier": 54, "type": "loss of hydrogen fluoride"}, {"product": "C=C1CS/C1=C/C.F", "barrier": 55, "type": "loss of hydrogen fluoride"}]}

{"reactant": "CCCCC(CN)C(=O)Br", "reactions_kcal_mol": [{"product": "C=N.CCCC/C=C(\\O)Br", "barrier": 48}, {"product": "CCCC/C(CN)=C(/O)Br", "barrier": 49}, {"product": "C=N.CCCC/C=C(/O)Br", "barrier": 52}, {"product": "CCCC[C@@H]1CN[C@]1(O)Br", "barrier": 55}, {"product": "CCC/C=C\\CN.O=CBr", "barrier": 83}]}

{"reactant": "CC#COOC.SSC/N=C\\Br", "reactions_kcal_mol": [{"product": "C/C=C(\\OOC)C(Br)/N=C\\SS", "barrier": 32, "type": "addition"}, {"product": "C=C=C(OOC)C(Br)NCSS", "barrier": 33, "type": "addition"}]}

{"reactant": "COCC1CCC1=C=C=O", "reactions_kcal_mol": [{"product": "CO/C=C/CCC#CC=O", "barrier": 46}, {"product": "C=C.COCC=C=C=C=O", "barrier": 51, "type": "retro-[2+2] cycloaddition"}, {"product": "C=C=C=C=O.C=CCOC", "barrier": 52, "type": "retro-[2+2] cycloaddition"}, {"product": "CO/C=C\\CCC=C=C=O", "barrier": 60}, {"product": "COC[C@@H]1[C@H]2C[C@@]12C#CO", "barrier": 100}]}